Calculated reactions, lowest barriers found (gas phase, no zero-point energy; products apart; closed-shell steps only; from a machine-learned potential)

Reactant: C=C(C)/C=C/C(C)(F)CO
Product: CC1=C[C@H]([C@](C)(F)CO)C1
Barrier: 46.4 ± 0.7 kcal/mol
Reaction energy: +9.3 ± 0.7 kcal/mol

Reactant: C=C(C)/C=C/C(C)(F)CO
Product: C=C(C)[C@H]1C[C@](C)(F)CO1
Barrier: 72.5 ± 0.7 kcal/mol
Reaction energy: -5.8 ± 0.7 kcal/mol

Reactant: C[C@H]1[C@H](C)C1(C)S
Product: CCC(C)C(C)=S
Barrier: 55.1 ± 0.5 kcal/mol
Reaction energy: -10.2 ± 0.5 kcal/mol

Reactant: C[C@H]1[C@H](C)C1(C)S
Product: C=C1[C@@H](C)[C@@H]1C.S
Barrier: 79.1 ± 0.6 kcal/mol
Reaction energy: +32.4 ± 0.5 kcal/mol

Reactant: C[C@H]1[C@H](C)C1(C)S
Product: C.C[C@@H]1C(=S)[C@H]1C
Barrier: 97.0 ± 2.1 kcal/mol
Reaction energy: +27.5 ± 0.5 kcal/mol

Reactant: CCC1(C(O)=C(C)C)BC1
Product: CCC1(C)BCC(C)=C1O
Barrier: 10.3 ± 0.7 kcal/mol
Reaction energy: -35.7 ± 0.7 kcal/mol

Reactant: CCC1(C(O)=C(C)C)BC1
Product: BC/C(=C/C)C(O)=C(C)C
Barrier: 13.7 ± 0.7 kcal/mol
Reaction energy: -12.2 ± 0.7 kcal/mol

Reactant: CCC1(C(O)=C(C)C)BC1
Product: B/C=C(/CC)C(O)=C(C)C
Barrier: 36.4 ± 0.7 kcal/mol
Reaction energy: -13.6 ± 0.7 kcal/mol